Reactions found by calculation (gas phase, electronic energies; products apart; closed-shell steps only; ±0.6 kcal/mol)

O[C@H]1[NH:1][C@@:2]1(C(F)(Cl)Cl)[SH:3] → OC([NH2:1])[C:2](C(F)(Cl)Cl)=[S:3] (rearrangement): broken N1–C2, S3–H4; formed N1–H4; reaction energy -9 kcal/mol; activation energy 30 kcal/mol

FC(Cl)(Cl)[C@:4]1([SH:5])[C@@H:2]([OH:1])[NH:3]1 → FC(Cl)(Cl)[C:4]([CH:2]=[O:1])=[NH:3].[SH2:5] (loss of hydrogen sulfide): broken O1–H6, C2–N3, C4–S5; formed S5–H6; reaction energy 4 kcal/mol; activation energy 44 kcal/mol

FC(Cl)(Cl)[C@@:3]1([SH:4])N[C@@H:2]1[OH:1] → FC(Cl)(Cl)[C-:3](N[CH:2]=[O:1])[SH2+:4] (rearrangement): broken O1–H5, C2–C3; formed S4–H5; reaction energy 26 kcal/mol; activation energy 49 kcal/mol

FC(Cl)(Cl)[C@]1(S)[C@@H:2]([OH:1])[NH:3]1 → FC(Cl)(Cl)C1(S)[CH:2]=[N:3]1.[OH2:1] (loss of water): broken O1–C2, N3–H4; formed O1–H4; reaction energy 25 kcal/mol; activation energy 62 kcal/mol

O[C@H]1[NH:1][C@@:2]1(C(F)(Cl)Cl)[SH:3] → OC1[N:1]=[C:2]1C(F)(Cl)Cl.[SH2:3] (loss of hydrogen sulfide): broken N1–H4, C2–S3; formed S3–H4; reaction energy 32 kcal/mol; activation energy 71 kcal/mol

COC1OC[NH:1]/[C:2](=C/O)[O:3]1 → COC(OC[N:1]=[C:2]=CO)[OH:3] (rearrangement): broken N1–H4, C2–O3; formed O3–H4; reaction energy 24 kcal/mol; activation energy 73 kcal/mol